Calculated reactions (gas phase, no zero-point energy; machine-learned potential)

From O=C1N=C=C(F)C1=C=S

| product | barrier (kJ/mol) |
|---|---|
| N#CC(F)=C=C=S.[C-]#[O+] | 30 ± 9 |
| O=C=[N+]=C=C(F)C#C[S-] | 47 ± 9 |
| FC1=C=NC2=C1C(=S)O2 | 185 ± 9 |

From CCCC(O)=C=N

| product | barrier (kJ/mol) |
|---|---|
| CCCC([O-])=C=[NH2+] | 151 ± 2 |
| N=CC1(O)CCC1 | 186 ± 9 |
| CCCC(=O)C=N | 188 ± 2 |
| CC1CC(O)=[C-][NH2+]1 | 238 ± 9 |
| CCCC(=O)C#N.[H][H] | 259 ± 2 |
| CCCC1(O)C=N1 | 267 ± 2 |
| CCC=C=C=N.O | 339 ± 2 |